Computed activation energies (electronic energies, gas phase; relative to separate molecules)

CNC.COCN=C=O
→ COC/N=C(/O)N(C)C: barrier 31.2 ± 0.6 kcal/mol
→ CNC.OC1=NCOC1: barrier 45.2 ± 0.7 kcal/mol
→ CNCC(=O)NCOC: barrier 72.0 ± 0.6 kcal/mol

---

C=CO.O=C=NCS
→ O=CC/C(O)=N\CS: barrier 21.3 ± 0.6 kcal/mol
→ CC(O)SCN=C=O: barrier 32.3 ± 0.6 kcal/mol
→ O=C(CCO)/N=C\S: barrier 35.5 ± 0.6 kcal/mol
→ CC(O)C(=O)/N=C\S: barrier 42.7 ± 0.6 kcal/mol
→ O=C=NCSCCO: barrier 56.0 ± 2.1 kcal/mol

---

CC/N=C1\OCC1O
→ CC/[NH+]=C1\OCC1[O-]: barrier 39.7 ± 0.6 kcal/mol
→ C=CO.CCN=C=O: barrier 49.7 ± 0.6 kcal/mol
→ C=C.N=C1OCC1O: barrier 77.5 ± 0.6 kcal/mol
→ CCN=C=C(O)CO: barrier 79.2 ± 0.6 kcal/mol
→ CCNC1=C(O)CO1: barrier 91.1 ± 0.6 kcal/mol

---

CC#CO/C(=C\O)CC
→ CC=C=CO.CC=C=O: barrier 44.2 ± 0.4 kcal/mol

---

C=NCCS.S=NOC1CN1
→ C=NCCSN=S.OC1CN1: barrier 24.4 ± 0.8 kcal/mol

---

C=CO.O=C=NCc1ccncc1
→ O=CCC(=O)NCc1ccncc1: barrier 17.5 ± 0.9 kcal/mol
→ O=C=NCC1=C[C@H]2N=C[C@@H]1C[C@H]2O: barrier 31.8 ± 0.9 kcal/mol
→ O=C(CCO)/N=C/c1ccncc1: barrier 35.5 ± 0.9 kcal/mol
→ O=C=NCC1(CC=O)C=CN=CC1: barrier 45.8 ± 0.9 kcal/mol

---

C1=CCC=C1.O=C=NCF
→ FC/N=C1\O[C@H]2C=C[C@@H]1C2: barrier 27.6 ± 0.7 kcal/mol
→ FC/N=C1/O[C@H]2C=C[C@@H]1C2: barrier 27.8 ± 0.7 kcal/mol
→ O=C(/N=C\F)C1CC=CC1: barrier 32.8 ± 0.7 kcal/mol
→ O=C(/N=C\F)C1C=CCC1: barrier 35.2 ± 0.7 kcal/mol
→ O=C(NCF)C1C=CC=C1: barrier 35.9 ± 0.7 kcal/mol
→ O/C(=N\CF)C1C=CC=C1: barrier 44.3 ± 0.7 kcal/mol
→ O=C=N[C@H](F)[C@H]1C=CCC1: barrier 50.2 ± 0.7 kcal/mol
→ O=C=N[C@H](F)[C@@H]1C=CCC1: barrier 54.4 ± 0.7 kcal/mol

---

C#[N+][O-].CCN=C=O
→ CC/N=c1/ocno1: barrier 28.0 ± 0.6 kcal/mol
→ CC/N=C(/O)C#[N+][O-]: barrier 44.5 ± 0.6 kcal/mol